Isomers by computed energy, kcal/mol (electronic energies, gas phase; best shapes found; from a machine-learned potential, ±0.8 kcal/mol)

COC(=O)OC/C(N)=C\C=C/[O-]  0
COC(N)([O-])OCc1ccco1  8
CO[C@@]1([O-])N[C@@]2(CC=CO2)CO1  11
COC(N)([O-])O/C=C1\C=CCO1  20

C[C@@]1(N)BNCS[C@@]1(C)Br  0
CS[C@@](C)(Br)[C@](C)(N)B=N  16
C=C(Br)C(C)(N)BNCS  18
C[C@@]1(N)[BH2-][NH+]=CS[C@@]1(C)Br  23